Calculated reaction energies (electronic energies, gas phase; relative to separate molecules; products apart, ions in contact; closed-shell steps only; machine-learned potential)

From COC(C)(Cl)OC1=C(Cl)C1

| product | reaction energy (kJ/mol) | kind |
|---|---|---|
| C=C(Cl)OC.O=C1CC1Cl | +17 ± 3 |  |
| CO[C@](C)(Cl)[C@]1(Cl)CC1=O | -111 ± 3 | [1,3] shift of a group |
| COC(C)=O.ClC#CCCl | -90 ± 3 |  |
| CC(=O)Cl.COC1=C(Cl)C1 | +14 ± 3 |  |
| C=C=C=O.CC(=O)Cl.CCl | -44 ± 3 |  |
| C=O.CC(=O)Cl.ClC1=CC1 | +63 ± 3 |  |


From C#CC(C)/C(CO)=N\C

| product | reaction energy (kJ/mol) | kind |
|---|---|---|
| C#C[C@H](C)[C@]1(NC)CO1 | +61 ± 3 |  |
| C=N[C@]1(CO)C(=C)[C@H]1C | +25 ± 3 |  |
| C=C1OC/C(=N/C)C1C | -108 ± 3 |  |
| C.C#C/C=C(\CO)N=C | +82 ± 3 | loss of methane |
| C#CCC.C=O.[C-]#[N+]C | +175 ± 3 |  |
| C/N=C1/COC=CC1C | -109 ± 3 |  |
| C#CC(C)/C=N\C.C=O | +108 ± 3 | loss of formaldehyde |


From C[C@H]1CN(O)CC[C@@]1(C)N=O

| product | reaction energy (kJ/mol) | kind |
|---|---|---|
| C[C@H]1C=NCC[C@@]1(C)N=O.O | -93 ± 3 | loss of water |


From C/C(O)=N/C1(NN)CO1

| product | reaction energy (kJ/mol) | kind |
|---|---|---|
| CC(=O)/N=C(\CO)NN | -114 ± 3 |  |
| C/C(O)=N/C(CO)=N\N | -97 ± 3 |  |


From CC1CC12C=C2.NC1=C(CCl)C1

| product | reaction energy (kJ/mol) | kind |
|---|---|---|
| C[C@H]1C[C@]12C[C@H]2[C@@]1(CCl)CC1=N | -286 ± 4 | addition |


From CCC(O)N1CCNC1

| product | reaction energy (kJ/mol) | kind |
|---|---|---|
| C1CNCN1.CCC=O | +62 ± 3 |  |
| C=NCCNC(O)CC | +32 ± 3 |  |
| C/C=C/O.C1CNCN1 | +99 ± 3 |  |
| CC.O=CN1CCNC1 | -8 ± 3 | loss of ethane |
| CCC(O)N1[CH-]C[NH2+]C1 | +298 ± 3 | hydrogen shift |
| CCC(O)[NH+]1C[CH-]NC1 | +302 ± 3 | hydrogen shift |


From CC1=C[C@H](C)[C@H](F)C1

| product | reaction energy (kJ/mol) | kind |
|---|---|---|
| CC1=CC(C)C=C1.F | +47 ± 2 | loss of hydrogen fluoride |
| C.CC1=CC(F)C=C1 | +98 ± 2 | loss of methane |
| C[C@@H]1C[C@@H](F)[C@H]2C[C@H]21 | +50 ± 2 |  |


From O=C1OCC=C1OBr

| product | reaction energy (kJ/mol) | kind |
|---|---|---|
| O=C1OCC(Br)C1=O | -138 ± 2 | [1,3] shift of a group |
| C=CC#[O+].O=C=O.[Br-] | +11 ± 2 |  |
| O=C=C(CC=O)OBr | +107 ± 2 |  |


From CC/C(N)=N\N

| product | reaction energy (kJ/mol) | kind |
|---|---|---|
| CCC(=N)NN | 0 ± 2 | [1,3] hydrogen shift |
| CC.[NH-][N+]#CN | +241 ± 2 | loss of ethane |
| CC.N=C=NN | +123 ± 2 | loss of ethane |


From CCOC(=S)CCN

| product | reaction energy (kJ/mol) | kind |
|---|---|---|
| C=C.NCCC(=O)S | +63 ± 2 | loss of ethylene |
| C=C(S)OCC.C=N | +160 ± 2 |  |
| CCOC1(S)CCN1 | +80 ± 2 |  |
| CCOC(S)CC=N | +51 ± 2 |  |
| CCO/C(S)=C/CN | +74 ± 2 | [1,3] hydrogen shift |
| C=C.NCCC(O)=S | +77 ± 2 | loss of ethylene |
| NCCC1(S)CCO1 | +74 ± 2 |  |


From CC1NO1

| product | reaction energy (kJ/mol) | kind |
|---|---|---|
| CC(N)=O | -291 ± 1 |  |
| C=CNO | -14 ± 1 |  |


From C[C@H](C(=O)Cl)[C@](N)(N=O)NO

| product | reaction energy (kJ/mol) | kind |
|---|---|---|
| C[C@@H]1C(=O)N[C@@]1(N=O)NO.Cl | +57 ± 3 | loss of hydrogen chloride |